[R]C(CN)CF (loss of ammonia): calculated barriers for 5 substituents R (gas phase, electronic energies; products apart; closed-shell steps only; lowest routes found; machine-learned potential, ±0.5 kcal/mol)

R = methoxymethyl: COCC(CN)CF → C=C(CF)COC.N

| R | barrier (kcal/mol) | reaction energy (kcal/mol) |
|---|---|---|
| H | 67 | 16 |
| aminomethyl | 67 | 14 |
| silyl | 56 | 14 |
| methoxymethyl | 68 | 15 |
| fluoro | 71 | 16 |